Computed activation energies (gas phase, electronic energies; relative to separate molecules; closed-shell steps only; machine-learned potential)

Reactions of C=N[C@H]1CSC[C@@](O)(Cl)C1
  C=NC1CSCC(=O)C1.Cl   activation energy 31.2 ± 0.7 kcal/mol
  C=NC1CSC=C(Cl)C1.O   activation energy 78.6 ± 0.7 kcal/mol
  C=NC(=C)CC(O)(Cl)CS   activation energy 85.6 ± 2.1 kcal/mol

Reactions of O[C@H]1[C@H]2C[C@H](Br)[C@@H]12
  OC1=CC(Br)CC1   activation energy 45.5 ± 2.1 kcal/mol
  O=C[C@@H]1C[C@@H](Br)C1   activation energy 68.4 ± 0.5 kcal/mol

Reactions of C=C(F)C(N)C1=NCCOC1
  C[C@]1(F)[C@@H](N)[C@@]12COCC=N2   activation energy 58.9 ± 0.8 kcal/mol
  C=C(F)/C(N)=C1/COCCN1   activation energy 62.6 ± 0.8 kcal/mol
  N[C@]1(C2=NCCOC2)C[C@@H]1F   activation energy 68.1 ± 0.8 kcal/mol
  N[C@H]1C2=NCCO[C@@H]2C[C@@H]1F   activation energy 71.5 ± 2.1 kcal/mol
  C=C=C(N)C1=NCCOC1.F   activation energy 74.5 ± 0.8 kcal/mol
  C#CC(N)C1=NCCOC1.F   activation energy 77.1 ± 0.8 kcal/mol
  C=C/N=C(\CO)C(N)C(=C)F   activation energy 77.5 ± 0.8 kcal/mol
  C=C(F)C(N)C(=C)NCC=O   activation energy 85.0 ± 0.8 kcal/mol
  C=CF.N=CC1=NCCOC1   activation energy 92.2 ± 0.8 kcal/mol

Reactions of C[C@]1(O)C[C@@]1(P)NOCF
  CC(=O)CC(=N)P.OCF   activation energy 34.0 ± 0.7 kcal/mol
  CC(O)(COCF)C(=N)P   activation energy 49.5 ± 0.8 kcal/mol

Reactions of C=C=NOC=S.CC(C)=CC=N
  C=CN(OC=S)C(C=N)C(=C)C   activation energy 36.0 ± 0.8 kcal/mol

Reactions of COCC1C=CN1
  COC/C=C/C=N   activation energy 31.3 ± 0.5 kcal/mol
  COCC1=[NH+][CH-]C1   activation energy 55.0 ± 0.5 kcal/mol
  C=C1C=CN1.CO   activation energy 73.1 ± 0.5 kcal/mol

Reactions of C=C(C)C1(C)COCB1C
  C=C(C)C(=C)C.CBC=O   activation energy 39.5 ± 0.7 kcal/mol

Reactions of CO[C@H]1C(=O)O[C@@H]2N=C12
  CO/C=C1C=N\1.O=C=O   activation energy 25.8 ± 0.6 kcal/mol
  COC1C(=N)[C]OC1=O   activation energy 40.5 ± 0.7 kcal/mol
  COC1=C2NC2OC1=O   activation energy 69.7 ± 2.2 kcal/mol
  C=O.OC1=CC2=NC2O1   activation energy 73.3 ± 0.6 kcal/mol
  COC1=C(O)OC2N=C12   activation energy 83.7 ± 0.6 kcal/mol

Reactions of CN/C=C\CS
  C=C/C=N/C.S   activation energy 29.7 ± 0.4 kcal/mol
  C/N=C/CCS   activation energy 38.1 ± 0.4 kcal/mol
  CNCC1CS1   activation energy 60.1 ± 0.4 kcal/mol
  C/N=C/C=C\S.[H][H]   activation energy 67.2 ± 0.4 kcal/mol

Reactions of C=C=NC1C=C1.O=C=NC(O)Cl
  C=C=N[C@H]1[C@@H](O)[C@H]1C(=O)/N=C/Cl   activation energy 44.5 ± 0.9 kcal/mol
  C/C(=N/C1C=C1)C(=O)/N=C(/O)Cl   activation energy 46.3 ± 0.9 kcal/mol
  C=C=N[C@H]1C[C@H]1O[C@H](Cl)N=C=O   activation energy 46.7 ± 0.8 kcal/mol
  C=C(N=C1C=C1)N(C=O)C(O)Cl   activation energy 52.5 ± 0.8 kcal/mol

Reactions of CCN1COCC(C)=C1O
  C=C(C)/C(O)=N/CC.C=O   activation energy 35.5 ± 0.7 kcal/mol
  CC[NH+]1COCC(C)=C1[O-]   activation energy 39.4 ± 0.7 kcal/mol
  CCN1COCC(C)C1=O   activation energy 49.2 ± 0.7 kcal/mol
  C=C.CC1COCN=C1O   activation energy 51.7 ± 0.7 kcal/mol
  C=C.CC1=C(O)NCOC1   activation energy 74.4 ± 0.7 kcal/mol
  CC[C@]1(O)N2COC[C@@]21C   activation energy 83.2 ± 2.1 kcal/mol

Reactions of CN(/C=C\[O-])[S+]=O.FNC1(F)CS1
  CN(/C=C\O)S(=O)SC/C(F)=N/F   activation energy 15.4 ± 0.9 kcal/mol
  CN(/C=C\OCC(F)=S)S(=O)NF   activation energy 39.4 ± 0.9 kcal/mol